Calculated reactions (gas phase, electronic energies; products apart; closed-shell steps only)

C=C1CC(=[CH2:1])[NH:2]/C1=C\C → C=C1CC([CH3:1])=[N:2]/C1=C\C ([1,3] hydrogen shift): broken N2–H3; formed C1–H3; activation energy 272 ± 3 kJ/mol, ΔE = -32 ± 3 kJ/mol

C=C1/C(=C/C)N[C:2](=[CH2:1])[CH2:3]1 → C=C1/C(=C/C)N[C@H:2]2[CH2:1][C@@H:3]12 (rearrangement): broken C3–H4; formed C1–C3, C2–H4; activation energy 302 ± 9 kJ/mol, ΔE = 52 ± 3 kJ/mol

C=[C:3]1/C(=[CH:4]/C)NC(=[CH2:1])[CH2:2]1 → C=[C:3]=C1NC(=[CH2:2])[CH2:1][CH:4]1C ([3,3] sigmatropic shift): broken C2–C3; formed C1–C4; activation energy 389 ± 9 kJ/mol, ΔE = 69 ± 3 kJ/mol

C[C:1](N)(/C=C\[NH2:3])[F:2] → C/[C:1](N)=C\C=[NH:3].[FH:2] (loss of hydrogen fluoride): broken C1–F2, N3–H4; formed F2–H4; activation energy 76 ± 2 kJ/mol, ΔE = 56 ± 2 kJ/mol

C[C:1](N)(/C=C\[NH2:3])[F:2] → C/[C:1](N)=C/C=[NH:3].[FH:2] (loss of hydrogen fluoride): broken C1–F2, N3–H4; formed F2–H4; activation energy 85 ± 2 kJ/mol, ΔE = 29 ± 2 kJ/mol

C[C:1](/C=C\N)([NH2:2])[F:3] → C[C:1](/C=C\N)=[NH:2].[FH:3] (loss of hydrogen fluoride): broken C1–F3, N2–H4; formed F3–H4; activation energy 164 ± 2 kJ/mol, ΔE = 33 ± 2 kJ/mol

CC(N)(F)/[CH:1]=C\[NH2:2] → CC(N)(F)[CH2:1]C=[NH:2] ([1,3] hydrogen shift): broken N2–H3; formed C1–H3; activation energy 286 ± 2 kJ/mol, ΔE = 0 ± 2 kJ/mol

N[C:2](F)(/C=C\[NH2:3])[CH3:1] → N/[C:2](F)=C\C=[NH:3].[CH4:1] (loss of methane): broken C1–C2, N3–H4; formed C1–H4; activation energy 303 ± 2 kJ/mol, ΔE = 60 ± 2 kJ/mol